Partners for CC(=O)/C=C/C#N: lowest calculated barriers found (gas phase, no zero-point energy; relative to separate molecules; ±3 kJ/mol)

| partner | products | barrier (kJ/mol) | reaction energy (kJ/mol) |
|---|---|---|---|
| dimethylborane | CB(C)C(C#N)CC(C)=O | 22 | -147 |
| vinyl alcohol | C/C(O)=C/C(C#N)CC=O | 69 | -103 |
| methyl vinyl ether | CO[C@@H]1C[C@H](C#N)C=C(C)O1 | 76 | -127 |
| hydroxylamine | C/C(O)=C/C(C#N)ON | 103 | -21 |
| silane | C/C(=C/CC#N)O[SiH3] | 124 | -170 |
| dimethylamine | CC(=O)C(CC#N)N(C)C | 138 | -78 |
| hydrazine | CC(=O)C(CC#N)NN | 141 | -92 |